Calculated reaction path (electronic energies, gas phase; machine-learned potential, ±0.03 eV)

CNC1=CCC(=C=O)C1(C)F → C/N=C1/CCC(=C=O)C1(C)F ([1,3] hydrogen shift)

21
reactant, positions in Å
C -2.65 -0.51 -0.28
N -1.90 0.42 0.54
C -0.52 0.48 0.59
C 0.21 1.06 1.55
C 1.67 1.17 1.21
C 1.70 0.46 -0.12
C 2.78 0.22 -0.83
O 3.73 0.00 -1.47
C 0.34 -0.02 -0.56
C 0.31 -1.51 -0.84
F -0.07 0.61 -1.75
H -3.70 -0.24 -0.22
H -2.34 -0.42 -1.32
H -2.54 -1.56 0.04
H -2.34 0.68 1.40
H -0.20 1.48 2.46
H 2.31 0.68 1.95
H 1.99 2.22 1.14
H -0.64 -1.83 -1.23
H 0.53 -2.06 0.08
H 1.08 -1.75 -1.57

21
transition state, 2.90 eV above the reactant
C -2.85 -0.24 -0.20
N -1.84 0.49 0.55
C -0.55 0.27 0.47
C 0.11 0.82 1.61
C 1.47 1.32 1.12
C 1.64 0.50 -0.17
C 2.79 0.23 -0.73
O 3.82 -0.01 -1.21
C 0.35 -0.15 -0.66
C 0.44 -1.64 -0.91
F -0.11 0.44 -1.85
H -3.69 0.41 -0.41
H -2.43 -0.61 -1.14
H -3.21 -1.09 0.38
H -1.41 1.13 1.63
H 0.10 0.19 2.49
H 2.28 1.13 1.82
H 1.45 2.38 0.90
H -0.52 -2.01 -1.28
H 0.70 -2.16 0.01
H 1.20 -1.84 -1.66

21
product, -0.12 eV relative to the reactant
C -2.75 -0.29 -0.50
N -1.97 0.24 0.60
C -0.70 0.28 0.57
C 0.10 0.85 1.71
C 1.35 1.43 1.04
C 1.56 0.44 -0.09
C 2.72 0.05 -0.56
O 3.74 -0.30 -0.99
C 0.26 -0.15 -0.56
C 0.31 -1.65 -0.80
F -0.15 0.46 -1.75
H -3.53 0.44 -0.73
H -2.19 -0.50 -1.41
H -3.25 -1.19 -0.16
H -0.48 1.57 2.28
H 0.40 0.04 2.38
H 2.21 1.48 1.71
H 1.15 2.43 0.65
H -0.65 -2.01 -1.16
H 0.56 -2.17 0.12
H 1.07 -1.87 -1.55

Changing bonds at start, saddle and product (Å; atoms numbered as listed): N2–H15 1.01, 1.33, 2.60; C4–H15 2.59, 1.55, 1.09